Isomers by computed energy, kJ/mol (gas phase, no zero-point energy; best shapes found; from a machine-learned potential, ±3 kJ/mol)

C=C1[C@@](C)(Cl)CS[C@]1(C)N  0
C=C(N)[C@@]1(C)SC[C@]1(C)Cl  44
C=C(N)C(=C)C(C)(Cl)CS  71
C[C@](Cl)(CS)[C@]1(C)CC1=N  140

CCOCC1C=CC(=N)N1  0
CCOCC(N)/C=C\C#N  40
CCOCC(=N)/C=C\C=N  92
CCOC/C(N)=C/C=C=N  108
CCOC/C(N)=C/C1C=N1  196

CN(C)[C@@H](F)[C@H](O)C(=O)CN  0
CN(C)C(F)/C(O)=C(\O)CN  25
CN(C)[C@@H](F)[C@H](O)/C(O)=C\N  35

CC/C(C)=C/C(=N)CO  0
C=C(/C=C(\N)CO)CC  23
CC[C@@H](C)[C@H]1OCC1=N  61
CC/C(C)=C/C1(N)CO1  69